Calculated barriers (gas phase, electronic energies; relative to separate molecules; ±0.6 kcal/mol)

reaction, barrier (kcal/mol)
N/C=C(/N)C1(N)CN1>>N=C/C(N)=C(\N)CN,36.8
N/C=C(/N)C1(N)CN1>>N=C(CN)C1(N)CN1,68.1
N/C=C(/N)C1(N)CN1>>N/C=C(/N)C1([NH3+])[CH-]N1,73.3
C=C=C1CNS1.FN1OC=C1Br>>C=C(C1=CNS1)[C@H]1ON(F)[C@@H]1Br,15.2